COc1ccc(C2=CC2)cc1 with 6 partners: lowest computed barriers found (gas phase, no zero-point energy; relative to separate molecules)

| partner | products | barrier (eV) | reaction energy (eV) |
|---|---|---|---|
| ozone | COc1ccc([C@]23C[C@H]2OOO3)cc1 | -0.02 ± 0.02 | -3.12 ± 0.02 |
| dimethylamine | COc1ccc(C2([NH+](C)C)[CH-]C2)cc1 | 1.04 ± 0.04 | 0.93 ± 0.04 |
| cyclopentadiene | COC1=C[C@H]2C(=C3C[C@H]3[C@H]3C=CC[C@H]32)C=C1 | 1.31 ± 0.03 | -0.55 ± 0.03 |
| hydrogen fluoride | COc1ccc(C2(F)CC2)cc1 | 1.66 ± 0.04 | -1.38 ± 0.04 |
| silane | COC1=CC([SiH3])C(=C2CC2)C=C1 | 1.66 ± 0.09 | -0.61 ± 0.04 |
| water | COc1ccc([C@H]2C[C@@H]2O)cc1 | 2.14 ± 0.02 | -1.37 ± 0.02 |